Calculated reactions, lowest barriers found (electronic energies, gas phase; products apart; closed-shell steps only; machine-learned potential)

# SC1CO1
- OCC=S: Ea = 151 ± 1 kJ/mol   reaction energy -65 ± 1 kJ/mol
- O=CCS: Ea = 205 ± 1 kJ/mol   reaction energy -99 ± 1 kJ/mol
- O=CC=S.[H][H]: Ea = 255 ± 1 kJ/mol   reaction energy 54 ± 1 kJ/mol
- COC=S: Ea = 275 ± 1 kJ/mol   reaction energy -80 ± 1 kJ/mol

* * *

# C=CCC1CO1
- C=CCCC=O: Ea = 233 ± 1 kJ/mol   reaction energy -92 ± 1 kJ/mol
- C=C/C=C/CO: Ea = 246 ± 1 kJ/mol   reaction energy -61 ± 1 kJ/mol
- C=C/C=C\CO: Ea = 254 ± 1 kJ/mol   reaction energy -54 ± 1 kJ/mol
- C=CCOC=C: Ea = 260 ± 1 kJ/mol   reaction energy -19 ± 1 kJ/mol
- C=CCC(C)=O: Ea = 260 ± 8 kJ/mol   reaction energy -118 ± 1 kJ/mol
- C1OC[C@H]2C[C@@H]12: Ea = 266 ± 8 kJ/mol   reaction energy -64 ± 1 kJ/mol
- C=C1CC1CO: Ea = 327 ± 1 kJ/mol   reaction energy 21 ± 1 kJ/mol
- C1=CO1.C=CC: Ea = 380 ± 1 kJ/mol   reaction energy 318 ± 1 kJ/mol

* * *

# FC1CO1
- CC(=O)F: Ea = 248 ± 9 kJ/mol   reaction energy -172 ± 1 kJ/mol
- O=CCF: Ea = 264 ± 1 kJ/mol   reaction energy -65 ± 1 kJ/mol
- C=COF: Ea = 375 ± 9 kJ/mol   reaction energy 280 ± 1 kJ/mol

* * *

# CC(=O)CC1CO1
- C=C(C)OCC=O: Ea = 203 ± 1 kJ/mol   reaction energy -6 ± 1 kJ/mol
- C=CCOC(C)=O: Ea = 205 ± 1 kJ/mol   reaction energy -89 ± 1 kJ/mol
- CC(=O)/C=C/CO: Ea = 232 ± 1 kJ/mol   reaction energy -49 ± 1 kJ/mol
- CC(=O)/C=C\CO: Ea = 234 ± 1 kJ/mol   reaction energy -50 ± 1 kJ/mol
- CC(=O)CCC=O: Ea = 244 ± 8 kJ/mol   reaction energy -102 ± 1 kJ/mol
- CC(=O)CC(C)=O: Ea = 254 ± 8 kJ/mol   reaction energy -120 ± 1 kJ/mol
- C/C(O)=C/C1CO1: Ea = 285 ± 1 kJ/mol   reaction energy 22 ± 1 kJ/mol
- C=C(O)CC1CO1: Ea = 289 ± 1 kJ/mol   reaction energy 38 ± 1 kJ/mol
- CC(=O)CC1[CH-][OH+]1: Ea = 306 ± 1 kJ/mol   reaction energy 255 ± 1 kJ/mol
- C=CC(C)=O.C=O: Ea = 319 ± 1 kJ/mol   reaction energy 34 ± 1 kJ/mol
- C=C=O.CC1CO1: Ea = 379 ± 1 kJ/mol   reaction energy 113 ± 1 kJ/mol

* * *

# Cc1ccc(C2CO2)cc1
- Cc1ccc(CC=O)cc1: Ea = 220 ± 9 kJ/mol   reaction energy -89 ± 2 kJ/mol
- CC(=O)c1ccc(C)cc1: Ea = 269 ± 9 kJ/mol   reaction energy -127 ± 2 kJ/mol
- CC1=CC/C(=C\C=O)C=C1: Ea = 332 ± 9 kJ/mol   reaction energy 14 ± 2 kJ/mol
- CC12C=CC(=CCO1)C=C2: Ea = 368 ± 2 kJ/mol   reaction energy 257 ± 2 kJ/mol
- CC1C=CC(=C2CO2)C=C1: Ea = 431 ± 2 kJ/mol   reaction energy 151 ± 2 kJ/mol
- C[C@H]1C=C[C@@]2(C=C1)[C@@H]1O[C@@H]12: Ea = 462 ± 2 kJ/mol   reaction energy 284 ± 2 kJ/mol

* * *

# CC(C)(C)C1CO1
- CC(C)(C)CC=O: Ea = 255 ± 8 kJ/mol   reaction energy -88 ± 1 kJ/mol
- CC(=O)C(C)(C)C: Ea = 257 ± 8 kJ/mol   reaction energy -115 ± 1 kJ/mol
- CC1(C)CC1CO: Ea = 295 ± 1 kJ/mol   reaction energy -15 ± 1 kJ/mol
- C=O.CC=C(C)C: Ea = 323 ± 1 kJ/mol   reaction energy 36 ± 1 kJ/mol